Calculated reaction path (electronic energies, gas phase; from a machine-learned potential, ±2 kJ/mol)

CC(=O)NCC(N)=O → C/C(O)=N\CC(N)=O ([1,3] hydrogen shift)

Start (Å)
C 0.73 -0.94 0.41
C -0.60 -1.65 0.18
O -1.01 -2.46 0.99
N -1.26 -1.32 -0.96
N 1.06 0.11 -0.52
C 0.65 1.42 -0.44
C -0.24 1.78 0.72
O 1.01 2.23 -1.28
H 0.71 -0.57 1.44
H 1.50 -1.70 0.37
H -0.87 -0.66 -1.60
H -2.12 -1.78 -1.17
H 1.72 -0.07 -1.25
H -1.10 1.11 0.79
H -0.58 2.80 0.57
H 0.31 1.71 1.66

Saddle point (Å), 180 kJ/mol above the start
C 0.37 -0.99 0.49
C -0.66 -1.98 -0.03
O -0.93 -2.98 0.61
N -1.25 -1.66 -1.20
N 0.70 0.07 -0.44
C 0.64 1.36 -0.24
C 0.15 2.11 0.95
O 1.14 1.93 -1.28
H -0.03 -0.58 1.41
H 1.25 -1.57 0.74
H -0.94 -0.87 -1.73
H -1.90 -2.32 -1.60
H 1.25 0.63 -1.50
H -0.74 1.63 1.36
H -0.08 3.13 0.66
H 0.92 2.12 1.71

Product (Å), +37 kJ/mol from the start
C -0.32 -0.69 0.50
C -0.79 -2.05 -0.00
O -1.09 -2.93 0.78
N -0.85 -2.18 -1.34
N 0.05 0.21 -0.57
C 0.51 1.34 -0.26
C 0.74 1.90 1.11
O 0.88 2.21 -1.23
H -1.14 -0.29 1.10
H 0.51 -0.89 1.18
H -0.55 -1.41 -1.92
H -1.14 -3.06 -1.73
H 0.70 1.76 -2.07
H -0.14 1.74 1.73
H 0.97 2.96 1.05
H 1.57 1.38 1.58

Changing bonds at start, saddle and product (Å; atoms numbered as listed): N5–H13 1.01, 1.33, 2.25; O8–H13 2.41, 1.32, 0.96


C=C/C(N)=C/OC(C)O → C=C/C([NH3+])=C/[O-].CC=O (loss of acetaldehyde)

Start (Å)
C 1.60 -2.92 0.05
C 2.08 -1.69 -0.12
C 1.27 -0.46 -0.17
N 1.78 0.65 0.51
C 0.09 -0.43 -0.81
O -0.63 0.75 -0.90
C -1.63 0.88 0.11
C -2.59 1.94 -0.33
O -1.07 1.28 1.33
H 0.54 -3.09 0.20
H 2.25 -3.78 0.04
H 3.15 -1.55 -0.22
H 1.39 1.52 0.19
H 2.79 0.67 0.56
H -0.30 -1.28 -1.34
H -2.12 -0.10 0.22
H -2.04 2.87 -0.50
H -3.08 1.65 -1.26
H -3.34 2.10 0.44
H -0.39 0.65 1.58

Saddle point (Å), 114 kJ/mol above the start
C 1.62 -2.90 -0.60
C 1.99 -1.64 -0.35
C 1.08 -0.50 -0.31
N 1.46 0.61 0.59
C -0.01 -0.31 -1.11
O -0.84 0.67 -1.06
C -1.55 1.07 0.69
C -2.78 1.78 0.22
O -0.69 1.69 1.35
H 0.57 -3.17 -0.72
H 2.35 -3.69 -0.70
H 3.04 -1.43 -0.19
H 1.95 1.34 0.08
H 2.07 0.28 1.33
H -0.16 -1.08 -1.87
H -1.65 -0.01 0.83
H -2.52 2.78 -0.11
H -3.27 1.23 -0.58
H -3.46 1.86 1.07
H 0.56 1.06 1.04

Product (Å), +83 kJ/mol from the start
C 1.54 -3.08 -0.40
C 1.77 -1.80 -0.08
C 1.04 -0.63 -0.49
N 1.46 0.69 0.00
C -0.04 -0.45 -1.33
O -0.54 0.70 -1.54
C -1.58 1.10 1.12
C -2.57 2.04 0.54
O -0.58 1.44 1.72
H 0.71 -3.37 -1.04
H 2.17 -3.86 -0.02
H 2.62 -1.60 0.58
H 0.81 1.29 -0.57
H 2.43 0.91 -0.18
H -0.47 -1.34 -1.81
H -1.79 0.03 0.99
H -2.31 3.07 0.76
H -2.57 1.87 -0.54
H -3.57 1.81 0.91
H 1.22 0.85 0.98

Changing bonds at start, saddle and product (Å; atoms numbered as listed): O6–C7 1.42, 1.93, 2.89; O9–H20 0.96, 1.43, 2.03; N4–H20 2.42, 1.11, 1.02